Addition, calculated (gas phase, electronic energies; relative to separate molecules; closed-shell steps only)

barrier, reaction energy in kJ/mol
O=C1C=CC(=O)C(CCO)=C1.S | O=C1CC(S)C(=O)C=C1CCO | 210 ± 4 | -65 ± 4
C=CO.O=C1C=CC(=O)C(CCl)=C1 | O=CCC1(O)C=CC(=O)C(CCl)=C1 | 65 ± 4 | -77 ± 4
C#[N+][O-].CC#CC1=CC(=O)C=CC1=O | CC#CC1(C=[N+]=O)C=C([O-])C=CC1=O | 106 ± 9 | +96 ± 10
CSC1=CC(=O)C=CC1=O.F | CSC1=CC(=O)C(F)CC1=O | 235 ± 3 | -8 ± 3
BO.C#CCC1=CC(=O)C=CC1=O | C#CCC1=CC(=O)CC=C1OBO | 204 ± 4 | -214 ± 4
O=C1C=CC(=O)C(CCO)=C1.O=CO | O=COC1CC(=O)C=C(CCO)C1=O | 164 ± 3 | -33 ± 2